Substituent effects on [R]C(O)CC(C)=O ([1,3] hydrogen shift), computed (gas phase, electronic energies; closed-shell steps only; lowest routes found; machine-learned potential, ±2 kJ/mol)

R = cyanomethyl: CC(=O)CC(O)CC#N → C=C(O)CC(O)CC#N

| R | barrier relative to R = H (kJ/mol) | reaction energy (kJ/mol) |
|---|---|---|
| hydroxymethyl | 19 | 65 |
| acetyl | 6 | 54 |
| methoxy | 9 | 54 |
| difluoromethyl | 15 | 53 |
| methyl | 0 | 51 |
| trifluoromethoxy | -4 | 44 |
| dimethylamino | 7 | 55 |
| silyl | 17 | 54 |
| cyanomethyl | 17 | 60 |
| H | 0 | 51 |
| chloro | 3 | 52 |
| trimethylsilyl | 0 | 53 |
| fluoromethyl | 1 | 42 |
| ethyl | 13 | 51 |
| methoxycarbonyl | 8 | 37 |
| carbamoyl | 26 | 53 |
| dihydroxyboryl | 24 | 50 |
| methylthio | 8 | 48 |
| carboxy | 16 | 49 |
| bromo | 23 | 59 |
| hydroxy | 1 | 54 |
| cyano | 15 | 49 |
| isopropyl | 0 | 51 |
| formyl | 3 | 50 |
| fluoro | 2 | 49 |
| chloromethyl | 7 | 55 |
(R = H: 288 kJ/mol)